Calculated reactions, lowest barriers found (gas phase, no zero-point energy; products apart; closed-shell steps only; ±0.7 kcal/mol)

C=CC(C)OC(=N)C1NN1
→ C/C=C/CNC(=O)C1NN1: barrier 41.0 kcal/mol, reaction energy -17.1 kcal/mol  ([3,3] sigmatropic shift)
→ C=CC=C.NC(=O)C1NN1: barrier 48.0 kcal/mol, reaction energy +0.9 kcal/mol  (loss of butadiene)
→ C=CC(C)O/C(N)=C/N=N: barrier 58.1 kcal/mol, reaction energy -4.0 kcal/mol
→ C[C@@H]1N=C(C2NN2)O[C@H]1C: barrier 74.4 kcal/mol, reaction energy -18.2 kcal/mol